Loss of ethylene, calculated (electronic energies, gas phase; closed-shell steps only; machine-learned potential, ±0.7 kcal/mol)

(barrier; kcal/mol)
CCC(O)C=S → C=C.O/C=C\S: 45.3
C=C=C(OC)P(CC)NO → C=C.C=C/C(OC)=P/NO: 55.4
CCC(C)(C)C(N)(CC)N=N → C=C.CCC(C)(C)/C(N)=N/N: 56.4
C=C1[C@H](C)C(=C)[C@]1(S)CC → C=C.C=C1C(S)=C(C)C1C: 58.3
CCC/C(=N/C)C(C)S → C=C.C=C(NC)C(C)S: 59.2
CCOC(C)ONC → C=C.CNOC(C)O: 70.6
CCN(CC)C(C)(Cl)CF → C=C.CCNC(C)(Cl)CF: 73.8
CCCP(F)C(=O)CC → C=C.CCCP(F)C=O: 76.9
CCN(O)C(N=C=CN)OC → C=C.COC(N=C=CN)NO: 80.0
CCN(S)C(=O)OC → C=C.COC(=O)NS: 83.0